Computed reactions and their energies (gas phase, electronic energies; relative to the pair in contact; products in contact)

C=[N+]([O-])[O-].NC(=O)C1C=CCC1

| product | reaction energy (kJ/mol) |
|---|---|
| C[N+](=O)[O-].NC(=O)C1C=[C-]CC1 | 200 ± 4 |
| C=[N+]([O-])O/C=C/CC/C=C(\N)[O-] | 243 ± 4 |

---

C=C/C=C\F.C=[N+]([O-])[O-]

| product | reaction energy (kJ/mol) |
|---|---|
| C=C/[C-]=C\F.C[N+](=O)[O-] | 121 ± 3 |
| O=[N+]([O-])CF.[CH-]=CC=C | 285 ± 9 |